Calculated reaction energies (gas phase, no zero-point energy; reactants and products apart; machine-learned potential, ±0.6 kcal/mol)

{"reactant": "SCC1=C2CC2C=C1Cl", "reactions_kcal_mol": [{"product": "C=C1C=CC(Cl)=C1CS", "reaction_energy": -43.0, "type": "ring opening"}, {"product": "SCC1=C(Cl)C=C2CC21", "reaction_energy": -0.2, "type": "[1,5] hydrogen shift"}, {"product": "SCC1=C(Cl)CC2=C1C2", "reaction_energy": 17.9, "type": "[1,5] hydrogen shift"}, {"product": "SCC1=C(Cl)CC2C=C12", "reaction_energy": 15.1, "type": "[1,5] hydrogen shift"}]}

* * *

{"reactant": "N=CC=C=CO.NC/C(O)=C\\Cl", "reactions_kcal_mol": [{"product": "N=C[C@@H](/C=C/O)[C@H](Cl)C(=O)CN", "reaction_energy": -42.2, "type": "addition"}]}

* * *

{"reactant": "CC(=C=S)C(=O)O", "reactions_kcal_mol": [{"product": "CC(=C=O)C(O)=S", "reaction_energy": 3.2, "type": "[1,3] shift of a group"}, {"product": "CC#CS.O=C=O", "reaction_energy": 10.9, "type": "loss of carbon dioxide"}, {"product": "CC=C=S.O=C=O", "reaction_energy": -0.6, "type": "loss of carbon dioxide"}, {"product": "OC(O)=C1CC1=S", "reaction_energy": 43.6}, {"product": "C=C(C=S)C(=O)O", "reaction_energy": 2.5, "type": "[1,3] hydrogen shift"}]}